Loss of propene: 9 computed examples (gas phase, electronic energies; products apart; closed-shell steps only; machine-learned potential)

barrier, reaction energy in eV
- C=CCC1=NC(=O)OCN1 → C=CC.O=C1N=C=NCO1: 4.21 ± 0.03, +2.74 ± 0.03
- CCCN=C=C=NO/C=C\N → C=CC.N#C/C=N/O/C=C\N: 1.37 ± 0.03, -0.92 ± 0.03
- C=CCP(C)Br → C=CC.C=PBr: 1.94 ± 0.02, +1.24 ± 0.02
- C=C(C)C(C)(N)NCO → C/C(N)=N/CO.C=CC: 3.42 ± 0.03, +0.42 ± 0.03
- C=CCC(O)Cl → C=CC.O=CCl: 1.85 ± 0.02, +0.56 ± 0.02
- CCC/C(C)=C(/S)CC → C/C=C(\S)CC.C=CC: 3.41 ± 0.09, +1.04 ± 0.03
- C/C(=C\O)CCC(C)C → C=CC.CC/C(C)=C/O: 4.98 ± 0.02, +1.06 ± 0.02
- CC(C)CC(=O)F → C=C(O)F.C=CC: 2.99 ± 0.02, +2.15 ± 0.02
- CCCN(C)CC=N → C=CC.CNCC=N: 3.17 ± 0.02, +0.80 ± 0.02